Calculated reaction energies (gas phase, electronic energies; relative to separate molecules)

{
 "reactant": "C1=CCC=C1.COC(=O)/C=C\\O",
 "reactions_kcal_mol": [
  {
   "product": "COC(=O)CC(O)C1C=CC=C1",
   "reaction_energy": -14.1,
   "error": 0.5,
   "type": "addition"
  },
  {
   "product": "COC(=O)[C@@H](C=O)[C@H]1C=CCC1",
   "reaction_energy": -15.5,
   "error": 0.5,
   "type": "addition"
  },
  {
   "product": "COC1=C[C@@H](O)[C@H]2CC=C[C@H]2O1",
   "reaction_energy": 7.9,
   "error": 0.5,
   "type": "[4+2] cycloaddition"
  },
  {
   "product": "COC(=O)C(CO)C1C=CC=C1",
   "reaction_energy": -10.3,
   "error": 0.5,
   "type": "addition"
  },
  {
   "product": "COC(=O)C(C=O)C1CC=CC1",
   "reaction_energy": -14.8,
   "error": 0.5,
   "type": "addition"
  },
  {
   "product": "COC(=O)C[C@@H](O)[C@@H]1C=C=CC1",
   "reaction_energy": 50.8,
   "error": 2.1,
   "type": "addition"
  },
  {
   "product": "COC(=O)[C@@H](CO)[C@H]1C=C=CC1",
   "reaction_energy": 55.0,
   "error": 2.1,
   "type": "addition"
  }
 ]
}

* * *

{
 "reactant": "C1=CCC=C1.COC(=O)/C=C/CC#N",
 "reactions_kcal_mol": [
  {
   "product": "COC(=O)[C@@H]1[C@@H](CC#N)[C@@H]2C=C[C@H]1C2",
   "reaction_energy": -28.2,
   "error": 1.0,
   "type": "[4+2] cycloaddition"
  },
  {
   "product": "COC(=O)C(/C=C/C#N)C1CC=CC1",
   "reaction_energy": -19.1,
   "error": 1.0,
   "type": "addition"
  }
 ]
}

* * *

{
 "reactant": "C#C/C=C/C(=O)OC.C1=CCC=C1",
 "reactions_kcal_mol": [
  {
   "product": "COC(=O)[C@@H]1C=C=C[C@@H]2CC=C[C@@H]21",
   "reaction_energy": -12.9,
   "error": 0.5,
   "type": "[4+2] cycloaddition"
  },
  {
   "product": "C#CCC(C(=O)OC)C1C=CC=C1",
   "reaction_energy": -20.8,
   "error": 0.5,
   "type": "addition"
  },
  {
   "product": "C#C/C=C/[C@@]1(OC)O[C@H]2C=C[C@@H]1C2",
   "reaction_energy": 8.0,
   "error": 0.5,
   "type": "[4+2] cycloaddition"
  }
 ]
}

* * *

{
 "reactant": "C1=CCC=C1.COC(=O)/C=C/N",
 "reactions_kcal_mol": [
  {
   "product": "COC(=O)[C@@H]1[C@@H](N)[C@H]2C=C[C@@H]1C2",
   "reaction_energy": -19.4,
   "error": 0.8,
   "type": "[4+2] cycloaddition"
  },
  {
   "product": "COC(=O)[C@@H](C=N)[C@@H]1C=CCC1",
   "reaction_energy": -14.6,
   "error": 0.8,
   "type": "addition"
  }
 ]
}